Easiest reactions found, calculated (electronic energies, gas phase; relative to separate molecules; ±0.6 kcal/mol)

product, reaction energy, barrier (kcal/mol)

C=CCC#N.CBC
CB(C)CCCC#N	-34.9	2.8
CB(C)C(C)CC#N	-34.4	4.4
C=CCC=NB(C)C	-34.9	9.8
C=CC/C=N\B(C)C	-35.2	10.2
C=CC/C=N/B(C)C	-34.8	10.2
CBCC(C)CC#N	-24.4	23.0
C=CCC(C)=NBC	-30.6	26.2